Calculated barriers (gas phase, no zero-point energy; closed-shell steps only; ±0.6 kcal/mol)

O=C1[C@H](S)CC[C@H:2]([Cl:3])[CH2:1]1 → O=C1C(S)CC[CH:2]=[CH:1]1.[ClH:3] (loss of hydrogen chloride): broken C1-H4, C2-Cl3; formed Cl3-H4; barrier 56.5 kcal/mol

O=C1C[C@@H:1]([Cl:2])[CH2:3]C[C@H]1S → O=C1C[CH:1]=[CH:3]CC1S.[ClH:2] (loss of hydrogen chloride): broken C1-Cl2, C3-H4; formed Cl2-H4; barrier 61.7 kcal/mol

O=[C:1]1[C@H]([SH:3])CC[C@H](Cl)[CH2:2]1 → O=[C:1]1[C@@H](CC[C@H](Cl)[CH3:2])[S:3]1 (rearrangement): broken C1-C2, S3-H4; formed C1-S3, C2-H4; barrier 77.0 kcal/mol

S[C@H:4]1C(=[O:1])C[C@@H](Cl)[CH2:2][CH2:3]1 → S/[CH:4]=C(\CC(Cl)[CH:2]=[CH2:3])[OH:1] (rearrangement): broken C2-H5, C3-C4; formed O1-H5; barrier 78.7 kcal/mol

O=[C:1]1[C@H](S)CC[C@H:3](Cl)[CH2:2]1 → O=[CH:1]C(S)CC[C:3](Cl)=[CH2:2] (rearrangement): broken C1-C2, C3-H4; formed C1-H4; barrier 83.8 kcal/mol

O=C1C[C@@H](Cl)[CH2:1][CH2:2][C@H:3]1[SH:4] → O=C1C[C@@H](Cl)[CH2:1][C@H:3]1[CH2:2][SH:4] (rearrangement): broken C1-C2, C3-S4; formed C1-C3, C2-S4; barrier 100.2 kcal/mol